Addition, calculated reaction energy (gas phase, no zero-point energy; relative to separate molecules; closed-shell steps only; machine-learned potential)

reaction energy in kcal/mol
C#COC(=N)Cl.N/C=C1\CCS1>>N=CC1(/C=C/OC(=N)Cl)CCS1  -56.8 ± 0.8
FC#CC(F)S.NC(=O)C1C=N1>>N=C(O/C(=C/F)[C@H](F)S)[C@H]1C=N1  -29.1 ± 0.8
C=C1CPC1=C.C=C1NC1OC>>C=C1CP([C@]2(C)N[C@H]2OC)C1=C  -41.3 ± 0.8
C=C(N)CCC.CN(C#N)CF>>CCCC(=N)CC(=N)N(C)CF  -23.9 ± 0.8
C=C(C)C(=C)C.C=COCC#N>>C=COCC(=N)CC(=C)C(=C)C  -8.1 ± 0.8
CN1C=NN1.N/C=C\CF>>CN1NNC1N/C=C\CF  -10.1 ± 0.7
CC1(N=S)NO1.CN1NNC1=O>>CN1NN=C1OSNC1(C)NO1  -14.9 ± 2.2
C=C1SC=C1N.OC1CCO1>>C=C1SC[C@]1(N)O[C@@H]1CCO1  -22.4 ± 0.8
C=C1C=NC1.OC/C=C/CF>>CC1(OC/C=C/CF)C=NC1  -18.7 ± 0.8
C=CC=C=C=N.N/N=C\C(=O)S>>C[C@H](C=C=C=N)[C@@H](N=N)C(=O)S  -11.0 ± 0.8